Calculated reaction energies (gas phase, no zero-point energy; relative to separate molecules; closed-shell steps only; from a machine-learned potential, ±0.019 eV)

reaction, reaction energy (eV)
C[C-]1[S+]2NC12F -> CC(=S)C(=N)F | -1.09
C[C-]1[S+]2NC12F -> C=C/C(F)=[NH+]\[S-] | -0.13
CC(CO)ON.S=C=C1C=NC1 -> CC(COS/C=C1\C=NC1)ON | -0.29